Computed reactions and barriers (electronic energies, gas phase; products apart; closed-shell steps only; machine-learned potential)

C[C:1]1([Br:2])CC=C[CH2:3]1>>C[C:1]1=[CH:3]C=CC1.[BrH:2]
broken C1–Br2, C3–H4; formed Br2–H4
Ea = 190 ± 2 kJ/mol; energy change 68 ± 2 kJ/mol

C1=CC[C:2]([CH3:1])([Br:3])C1>>C1=CC[C:2](=[CH2:1])C1.[BrH:3]
broken C1–H4, C2–Br3; formed Br3–H4
Ea = 194 ± 2 kJ/mol; energy change 96 ± 2 kJ/mol

C[C:1]1([Br:2])CC=C[CH2:3]1>>C[C@@H:1]1CC=C[C@@H:3]1[Br:2]
broken C1–Br2, C3–H4; formed C1–H4, Br2–C3
Ea = 242 ± 2 kJ/mol; energy change 1 ± 2 kJ/mol

CC1(Br)[CH2:1]C=C[CH2:2]1>>CC1(Br)[CH:1]=CC=[CH:2]1.[H:3][H:4]
broken C1–H3, C2–H4; formed H3–H4
Ea = 284 ± 2 kJ/mol; energy change 142 ± 2 kJ/mol

C[C:1]1([Br:2])CC=[CH:4][CH2:3]1>>C[C:1]1([CH2:3][Br:2])CC=[CH:4]1
broken C1–Br2, C3–C4; formed C1–C4, Br2–C3
Ea = 314 ± 2 kJ/mol; energy change 105 ± 2 kJ/mol

BrC1([CH3:1])C[CH:2]=[CH:3]C1>>Br[C@]12C[CH2:2][C@H:3](C1)[CH2:1]2
broken C1–H4; formed C1–C3, C2–H4
Ea = 328 ± 9 kJ/mol; energy change 45 ± 2 kJ/mol

---

COC(C)[C:3](C)([CH2:2]/C=[CH:1]\C)[CH3:4]>>COC(C)[C:3](C)=[CH2:4].C[CH2:1]C=[CH2:2]
broken C2–C3, C4–H5; formed C1–H5
Ea = 267 ± 2 kJ/mol; energy change 97 ± 2 kJ/mol

---

C=C(/C(C)=N/C)[CH:1]([CH3:2])[F:3]>>C=C(/C(C)=N/C)[CH:1]=[CH2:2].[FH:3]
broken C1–F3, C2–H4; formed F3–H4
Ea = 258 ± 3 kJ/mol; energy change 71 ± 3 kJ/mol

C/N=C(/[C:2](C(C)F)=[CH2:1])[CH3:3]>>C/N=C1/[C@:2]([C@@H](C)F)([CH3:1])[CH2:3]1
broken C3–H4; formed C1–H4, C2–C3
Ea = 318 ± 9 kJ/mol; energy change 84 ± 3 kJ/mol

C/N=C(\C)[C:2](C(F)[CH3:3])=[CH2:1]>>C/N=C(\C)[C@@:2]1([CH3:1])[C@H](F)[CH2:3]1
broken C3–H4; formed C1–H4, C2–C3
Ea = 320 ± 9 kJ/mol; energy change 50 ± 3 kJ/mol

---

CC(O)c1cc[n:1]n1[OH:2]>>CC(O)c1cc[nH:1][n+]1[O-:2]
broken O2–H3; formed N1–H3
Ea = 168 ± 3 kJ/mol; energy change 14 ± 3 kJ/mol

CC(O)[c:1]1ccn[n:2]1[OH:3]>>C[C@H](O)[C@@:1]1([OH:3])C=CN=[N:2]1
broken N2–O3; formed C1–O3
Ea = 223 ± 3 kJ/mol; energy change -44 ± 3 kJ/mol

CC(O)c1[cH:1]c[n:2][n:3]1O>>C[C@H](O)/C([C@H:1]1C=[N:2]1)=[N:3]/O
broken N2–N3; formed C1–N2
Ea = 301 ± 9 kJ/mol; energy change 137 ± 3 kJ/mol

On1nccc1[CH:2]([CH3:1])[OH:3]>>On1nccc1[CH:2]=[CH2:1].[OH2:3]
broken C1–H4, C2–O3; formed O3–H4
Ea = 307 ± 3 kJ/mol; energy change 49 ± 3 kJ/mol

CC(O)[c:1]1ccnn1[OH:2]>>C[C@H](O)[C@@H:1]1C=CN=[N+]1[O-:2]
broken O2–H3; formed C1–H3
Ea = 317 ± 3 kJ/mol; energy change 46 ± 3 kJ/mol

On1nccc1[CH:2]([CH3:1])[OH:3]>>On1nccc1[CH:2]=[O:3].[CH4:1]
broken C1–C2, O3–H4; formed C1–H4
Ea = 378 ± 3 kJ/mol; energy change 29 ± 3 kJ/mol